Easiest reactions found, calculated (gas phase, no zero-point energy; products apart; closed-shell steps only; from a machine-learned potential)

Reactions of CC1=CC[C@]2(F)O[C@H]12
1. C=C/C(C)=C\C(=O)F; barrier 32.1 ± 0.6 kcal/mol   reaction energy -22.6 ± 0.6 kcal/mol
2. CC1=CCC(=O)C1F; barrier 39.0 ± 0.6 kcal/mol   reaction energy -19.6 ± 0.6 kcal/mol
3. CC1=CC(O)(F)C=C1; barrier 52.4 ± 0.6 kcal/mol   reaction energy -12.7 ± 0.6 kcal/mol
4. CC1=COC(F)=CC1; barrier 67.9 ± 0.6 kcal/mol   reaction energy -10.0 ± 0.6 kcal/mol
5. CC1=CC=C(F)C1O; barrier 70.2 ± 0.6 kcal/mol   reaction energy -4.8 ± 0.6 kcal/mol


Reactions of CC#CP(C#CO)/C=C(/C)O
1. C/C=C1/C(=C=O)P1/C=C(/C)O; barrier 31.2 ± 0.8 kcal/mol   reaction energy -26.6 ± 0.8 kcal/mol
2. CC#CP1C(=C=O)[C@H]1[C@H](C)O; barrier 49.7 ± 0.8 kcal/mol   reaction energy -17.0 ± 0.8 kcal/mol
3. C=C=C1/C(=C/O)P1/C=C(/C)O; barrier 49.7 ± 0.8 kcal/mol   reaction energy -0.7 ± 0.8 kcal/mol
4. CC#CP(C=C=O)/C=C(/C)O; barrier 63.1 ± 0.8 kcal/mol   reaction energy -28.2 ± 0.8 kcal/mol
5. C=C=C1[C@H]([C@@H](C)O)P1C#CO; barrier 67.0 ± 0.8 kcal/mol   reaction energy 17.4 ± 0.8 kcal/mol


Reactions of CC1=CCOC1(C)N
1. CC(=N)/C(C)=C\CO; barrier 53.7 ± 0.6 kcal/mol   reaction energy 9.9 ± 0.6 kcal/mol
2. C=C(N)/C(C)=C\CO; barrier 57.0 ± 0.6 kcal/mol   reaction energy 15.6 ± 0.6 kcal/mol
3. C.Cc1ccoc1N; barrier 70.3 ± 0.6 kcal/mol   reaction energy 7.6 ± 0.6 kcal/mol  (loss of methane)
4. C=C1OCC=C1C.N; barrier 74.5 ± 0.6 kcal/mol   reaction energy 15.5 ± 0.6 kcal/mol  (loss of ammonia)
5. C=CC(C)(N)C(C)=O; barrier 75.5 ± 0.6 kcal/mol   reaction energy 4.9 ± 0.6 kcal/mol
6. C[C@]12CCO[C@@]1(N)C2; barrier 87.5 ± 0.6 kcal/mol   reaction energy 12.7 ± 0.6 kcal/mol


Reactions of C=C[C@H]1[SiH2][C@](C)(O)CB1O
1. CC1(O)CB(O)CC=C[SiH2]1; barrier 24.6 ± 0.7 kcal/mol   reaction energy -3.2 ± 0.7 kcal/mol  ([1,3] shift of a group)
2. C=C[C@@H]1B(O)C[C@@H](C)[Si@H]1O; barrier 52.8 ± 0.7 kcal/mol   reaction energy -43.8 ± 0.7 kcal/mol
3. C[C@H]1[C@@H]2B(O)C[C@@](C)(O)[Si@H]12; barrier 61.4 ± 0.7 kcal/mol   reaction energy 5.3 ± 0.7 kcal/mol
4. C=CC1[SiH2]C(=C)CB1O.O; barrier 63.6 ± 0.7 kcal/mol   reaction energy 9.6 ± 0.7 kcal/mol  (loss of water)
5. C=CC1[SiH]=C(C)CB1O.O; barrier 71.0 ± 0.7 kcal/mol   reaction energy 28.8 ± 0.7 kcal/mol  (loss of water)
6. C[C@@]1(O)CB2OCC[C@H]2[SiH2]1; barrier 73.3 ± 0.7 kcal/mol   reaction energy -4.2 ± 0.7 kcal/mol
7. C=CC([SiH2]C(C)=O)B(C)O; barrier 82.8 ± 0.7 kcal/mol   reaction energy -0.7 ± 0.7 kcal/mol


Reactions of CC1CN2CC1(O)C2
1. C=NCC(C)C(=C)O; barrier 48.6 ± 2.1 kcal/mol   reaction energy -9.7 ± 0.6 kcal/mol
2. CC1CN(C)CC1=O; barrier 71.3 ± 0.6 kcal/mol   reaction energy -26.7 ± 0.6 kcal/mol
3. C[C@H]1CN2C[C@@]12CO; barrier 80.1 ± 0.6 kcal/mol   reaction energy 12.0 ± 0.6 kcal/mol
4. CCCN1CC(=O)C1; barrier 81.0 ± 0.6 kcal/mol   reaction energy -4.8 ± 0.6 kcal/mol


Reactions of CC1ON=CCC1(F)F
1. CC(=O)C(F)(F)CC=N; barrier 52.9 ± 2.1 kcal/mol   reaction energy -26.5 ± 0.6 kcal/mol
2. CC1ON=CC=C1F.F; barrier 64.3 ± 0.6 kcal/mol   reaction energy 20.3 ± 0.7 kcal/mol  (loss of hydrogen fluoride)
3. C=CC(F)(F)CCN=O; barrier 68.5 ± 0.6 kcal/mol   reaction energy 27.8 ± 0.7 kcal/mol
4. CC1ON[C]CC1(F)F; barrier 75.6 ± 0.6 kcal/mol   reaction energy 33.7 ± 0.6 kcal/mol  ([1,2] hydrogen shift)
5. C=CN=O.CC=C(F)F; barrier 75.6 ± 0.6 kcal/mol   reaction energy 55.6 ± 0.6 kcal/mol  (retro-[4+2] cycloaddition)
6. CC1OC(=N)CC1(F)F; barrier 87.8 ± 0.6 kcal/mol   reaction energy -38.6 ± 0.6 kcal/mol
7. C[C@H]1ON=C[C@H](F)[C@@H]1F; barrier 106.3 ± 0.6 kcal/mol   reaction energy 12.7 ± 0.6 kcal/mol


Reactions of FC1=C(Cl)CCCO1
1. O=C(F)C1(Cl)CCC1; barrier 54.8 ± 2.1 kcal/mol   reaction energy -7.9 ± 0.6 kcal/mol  ([1,3] shift of a group)
2. C=CCC(Cl)C(=O)F; barrier 59.1 ± 0.6 kcal/mol   reaction energy -8.4 ± 0.6 kcal/mol
3. Cl.FC1=C=CCCO1; barrier 93.2 ± 0.6 kcal/mol   reaction energy 56.1 ± 0.6 kcal/mol  (loss of hydrogen chloride)


Reactions of COC[Si@H](C)[C@@H](C)F
1. CC[Si](C)(F)COC; barrier 47.2 ± 0.6 kcal/mol   reaction energy -57.5 ± 0.6 kcal/mol
2. C=C[SiH](C)COC.F; barrier 59.9 ± 0.6 kcal/mol   reaction energy 10.4 ± 0.6 kcal/mol  (loss of hydrogen fluoride)
3. CO[Si](C)(C)C(C)F; barrier 64.3 ± 0.6 kcal/mol   reaction energy -48.1 ± 0.6 kcal/mol
4. C=[Si](C)C(C)F.CO; barrier 70.6 ± 0.6 kcal/mol   reaction energy 31.3 ± 0.6 kcal/mol  (loss of methanol)
5. CC[Si@@H](OC)[C@@H](C)F; barrier 72.0 ± 0.6 kcal/mol   reaction energy -33.5 ± 0.6 kcal/mol